Computed reactions, easiest found (electronic energies, gas phase; relative to separate molecules; products apart, ions in contact; closed-shell steps only; from a machine-learned potential)

OC(CCF)C1=CC1
* C=CC(O)C1=CC1.F, activation energy 64 ± 1 kcal/mol, energy change 15 ± 1 kcal/mol  (loss of hydrogen fluoride)
* FC/C=C/C1=CC1.O, activation energy 68 ± 1 kcal/mol, energy change 10 ± 1 kcal/mol  (loss of water)
* FCCC1OC12CC2, activation energy 69 ± 1 kcal/mol, energy change -7 ± 1 kcal/mol
* FC/C=C\C1=CC1.O, activation energy 72 ± 1 kcal/mol, energy change 11 ± 1 kcal/mol  (loss of water)
* C1=CC1.O=CCCF, activation energy 87 ± 1 kcal/mol, energy change 18 ± 1 kcal/mol
* CCF.O=CC1=CC1, activation energy 94 ± 1 kcal/mol, energy change 14 ± 1 kcal/mol

* * *

COC/C=C/[N+](=O)[O-]
* COCC1C=[N+]([O-])O1, activation energy 49 ± 1 kcal/mol, energy change 20 ± 1 kcal/mol  (ring closure (ring of 4))
* C#CCOC.O=NO, activation energy 62 ± 1 kcal/mol, energy change 32 ± 1 kcal/mol
* COC/C=C/ON=O, activation energy 62 ± 1 kcal/mol, energy change 2 ± 1 kcal/mol  ([1,2] shift of a group)
* COCC=C=[N+]([O-])O, activation energy 65 ± 1 kcal/mol, energy change 41 ± 1 kcal/mol  ([1,3] hydrogen shift)

* * *

CCC1=NS/C1=N/O
* CCC(C#N)=[N+]=S.[OH-], activation energy 45 ± 2 kcal/mol, energy change 29 ± 2 kcal/mol  (loss of hydroxide)
* CCC(=C=NO)N=S, activation energy 45 ± 2 kcal/mol, energy change 30 ± 2 kcal/mol  (ring opening)

* * *

C/C(=N\CO)OC(C)(O)F
* CC(=O)F.CC(=O)NCO, activation energy 9 ± 1 kcal/mol, energy change -10 ± 1 kcal/mol
* CC(=O)O/C(C)=N/CO.F, activation energy 46 ± 1 kcal/mol, energy change 10 ± 1 kcal/mol  (loss of hydrogen fluoride)
* C=O.CC(=N)OC(C)(O)F, activation energy 54 ± 1 kcal/mol, energy change 14 ± 1 kcal/mol  (loss of formaldehyde)
* C=NC(=C)OC(C)(O)F.O, activation energy 55 ± 1 kcal/mol, energy change 26 ± 1 kcal/mol  (loss of water)
* CC(=O)N(CO)C(C)(O)F, activation energy 59 ± 1 kcal/mol, energy change -10 ± 1 kcal/mol  ([1,3] shift of a group)
* C=C(F)O/C(C)=N/CO.O, activation energy 87 ± 1 kcal/mol, energy change 35 ± 1 kcal/mol  (loss of water)

* * *

CCC(O)N[SiH2]CCl
* CCC=N.O[SiH2]CCl, activation energy 30 ± 1 kcal/mol, energy change 6 ± 1 kcal/mol
* CCC(O)NC[SiH2]Cl, activation energy 53 ± 1 kcal/mol, energy change -7 ± 1 kcal/mol
* CC/C=N/[SiH2]CCl.O, activation energy 55 ± 1 kcal/mol, energy change 17 ± 1 kcal/mol  (loss of water)
* CC[C@H](O)N[Si@H](C)Cl, activation energy 59 ± 1 kcal/mol, energy change -44 ± 1 kcal/mol
* C/C=C/N[SiH2]CCl.O, activation energy 64 ± 1 kcal/mol, energy change 16 ± 1 kcal/mol  (loss of water)

* * *

ClC1CC=CO1.N=C(Cl)CS
* S/C=C(/Cl)N[C@H]1CC[C@H](Cl)O1, activation energy 35 ± 1 kcal/mol, energy change -17 ± 1 kcal/mol  (addition)
* Cl[C@H]1CC[C@H](Cl)O1.N#CCS, activation energy 35 ± 1 kcal/mol, energy change -14 ± 1 kcal/mol
* N=C(Cl)CS[C@H]1CC[C@@H](Cl)O1, activation energy 40 ± 1 kcal/mol, energy change -24 ± 1 kcal/mol  (addition)
* N=C(Cl)CS[C@H]1CC[C@H](Cl)O1, activation energy 42 ± 1 kcal/mol, energy change -24 ± 1 kcal/mol  (addition)
* N=C(CS)[C@H]1C[C@@H](Cl)O[C@H]1Cl, activation energy 45 ± 1 kcal/mol, energy change -23 ± 1 kcal/mol

* * *

[CH2+]c1ccc(C2CCC2)cc1
* C1=CC2(C3CCC3)C=C[C+]1C2, activation energy 71 ± 1 kcal/mol, energy change 69 ± 1 kcal/mol  (ring closure (ring of 5))
* C1=C[C@]23C[C@H]2[C@@H]3[C+]1C1CCC1, activation energy 83 ± 1 kcal/mol, energy change 51 ± 1 kcal/mol

* * *

C[C@H]1CC2(CCC2)[C@H]1F
* C=CCC1(CF)CCC1, activation energy 72 ± 2 kcal/mol, energy change 0 ± 1 kcal/mol
* C/C=C(/F)C1(C)CCC1, activation energy 85 ± 2 kcal/mol, energy change -3 ± 1 kcal/mol